Calculated start, saddle point and product (gas phase, electronic energies; ±3 kJ/mol)

COCSC(P)(C#N)CN → COC=S.N=C=C(P)CN

Start (Å)
C 0.33 -2.36 -2.00
O 0.04 -1.82 -0.72
C -1.19 -1.16 -0.72
S -1.47 -0.29 0.82
C -0.41 1.21 0.71
P -1.50 2.57 1.44
C -0.15 1.55 -0.68
N 0.10 1.77 -1.79
C 0.93 1.02 1.48
N 1.84 0.04 0.94
H 0.37 -1.57 -2.76
H -0.43 -3.10 -2.29
H 1.29 -2.86 -1.93
H -2.02 -1.87 -0.78
H -1.26 -0.46 -1.56
H -1.59 1.94 2.71
H -0.43 3.40 1.85
H 1.43 1.99 1.50
H 0.66 0.76 2.50
H 2.16 0.32 0.03
H 1.37 -0.85 0.82

Saddle point (Å), 202 kJ/mol above the start
C 0.00 -2.62 -2.18
O -0.02 -2.15 -0.84
C -1.08 -1.30 -0.61
S -1.26 -0.60 0.89
C -0.18 1.49 0.75
P -1.57 2.52 1.38
C -0.07 1.44 -0.61
N -0.19 0.94 -1.70
C 1.07 1.29 1.60
N 2.07 0.39 1.08
H 0.19 -1.81 -2.88
H -0.94 -3.11 -2.44
H 0.81 -3.35 -2.24
H -1.98 -1.51 -1.20
H -0.70 -0.10 -1.43
H -1.71 1.80 2.58
H -0.76 3.52 1.98
H 1.53 2.27 1.77
H 0.74 0.93 2.57
H 2.46 0.73 0.21
H 1.66 -0.52 0.90

Product (Å), 116 kJ/mol from the start
C 0.56 -2.69 -1.93
O 0.17 -2.24 -0.63
C -1.14 -2.15 -0.42
S -1.78 -1.51 0.92
C -0.21 1.94 0.66
P -1.15 3.38 1.22
C -0.56 1.43 -0.50
N -0.80 1.02 -1.64
C 0.89 1.31 1.51
N 1.68 0.27 0.88
H 0.35 -1.92 -2.67
H 0.04 -3.61 -2.18
H 1.63 -2.87 -1.88
H -1.75 -2.55 -1.23
H -1.54 0.32 -1.65
H -1.44 2.90 2.52
H -0.05 4.14 1.68
H 1.55 2.11 1.83
H 0.43 0.90 2.41
H 2.08 0.60 0.02
H 1.11 -0.53 0.66

Bond lengths, start to saddle to product (Å; atoms in order): C3–H15 1.09, 1.49, 2.79; S4–C5 1.84, 2.36, 3.79; N8–H15 2.63, 1.20, 1.02


C[C@H]([C@@H](O)F)[C@@H]1CCO1 → C[C@H](C=O)[C@@H]1CCO1.F (loss of hydrogen fluoride)

Start (Å)
C -0.98 0.02 1.51
C -0.85 0.46 0.06
C -1.72 -0.39 -0.84
O -1.65 0.08 -2.14
F -1.26 -1.71 -0.81
C 0.59 0.50 -0.43
C 1.54 -0.68 -0.18
C 2.44 0.37 0.48
O 1.40 1.37 0.39
H -0.33 0.62 2.14
H -0.70 -1.03 1.63
H -2.00 0.14 1.86
H -1.23 1.48 -0.03
H -2.75 -0.44 -0.48
H -2.29 -0.39 -2.67
H 0.61 0.84 -1.47
H 1.92 -1.17 -1.06
H 1.15 -1.42 0.51
H 2.73 0.19 1.51
H 3.31 0.66 -0.11

Saddle point (Å), 183 kJ/mol above the start
C -0.98 -0.01 1.51
C -0.88 0.56 0.11
C -1.84 -0.09 -0.82
O -1.75 0.02 -2.10
F -1.26 -1.84 -1.06
C 0.53 0.61 -0.46
C 1.47 -0.60 -0.28
C 2.40 0.40 0.40
O 1.38 1.43 0.36
H -0.25 0.47 2.16
H -0.80 -1.08 1.50
H -1.98 0.16 1.93
H -1.22 1.61 0.12
H -2.79 -0.40 -0.39
H -1.47 -1.12 -2.04
H 0.50 0.98 -1.48
H 1.82 -1.05 -1.20
H 1.08 -1.37 0.37
H 2.70 0.18 1.42
H 3.27 0.69 -0.18

Product (Å), 9 kJ/mol from the start
C -1.06 0.33 1.66
C -0.96 0.68 0.18
C -2.01 -0.07 -0.58
O -1.82 -0.78 -1.55
F 0.20 -1.34 -3.17
C 0.43 0.51 -0.41
C 1.21 -0.79 -0.14
C 2.24 0.14 0.52
O 1.40 1.30 0.32
H -0.30 0.87 2.21
H -0.92 -0.74 1.83
H -2.03 0.61 2.06
H -1.22 1.74 0.07
H -3.03 0.02 -0.18
H -0.51 -1.16 -2.60
H 0.42 0.78 -1.46
H 1.54 -1.31 -1.03
H 0.73 -1.48 0.54
H 2.43 -0.03 1.58
H 3.18 0.24 -0.01

Bond lengths, start to saddle to product (Å; atoms in order): C3–F5 1.39, 1.86, 3.63; O4–H15 0.96, 1.17, 1.72; F5–H15 2.50, 1.24, 0.93


CC1=C(O)N(S)[C@@H](C)[C@@H]1C → C[C@@H]1[C@@H](C)C(=O)N(S)[C@H]1C ([1,3] hydrogen shift)

Start (Å)
C 1.57 -1.46 1.51
C 0.84 -0.44 0.71
C 1.24 0.80 0.39
O 2.34 1.48 0.75
N 0.41 1.44 -0.56
S 0.18 3.12 -0.39
C -0.83 0.63 -0.61
C -1.43 0.64 -2.00
C -0.40 -0.75 -0.10
C -1.51 -1.45 0.68
H 0.98 -1.81 2.35
H 2.50 -1.06 1.92
H 1.83 -2.33 0.90
H 2.83 0.95 1.37
H 0.75 3.50 -1.54
H -1.54 1.06 0.10
H -1.70 1.65 -2.30
H -0.73 0.23 -2.72
H -2.34 0.03 -2.01
H -0.13 -1.38 -0.95
H -2.40 -1.58 0.06
H -1.19 -2.44 1.00
H -1.78 -0.87 1.56

Saddle point (Å), 231 kJ/mol above the start
C 1.89 -1.49 0.86
C 0.86 -0.39 0.86
C 1.22 0.91 0.45
O 2.13 1.50 1.15
N 0.37 1.49 -0.44
S 0.26 3.17 -0.59
C -0.85 0.65 -0.53
C -1.34 0.50 -1.95
C -0.47 -0.68 0.17
C -1.58 -1.21 1.06
H 1.62 -2.27 1.58
H 2.87 -1.11 1.15
H 1.98 -1.97 -0.12
H 1.58 0.53 1.85
H 0.83 3.27 -1.79
H -1.62 1.16 0.07
H -1.57 1.47 -2.39
H -0.57 0.01 -2.56
H -2.24 -0.11 -1.97
H -0.28 -1.43 -0.62
H -2.50 -1.38 0.50
H -1.29 -2.16 1.52
H -1.79 -0.50 1.86

Product (Å), -110 kJ/mol from the start
C 1.91 -1.35 1.12
C 0.85 -0.27 0.99
C 1.39 1.01 0.37
O 2.49 1.49 0.54
N 0.38 1.53 -0.42
S 0.44 3.12 -0.98
C -0.85 0.74 -0.38
C -1.54 0.68 -1.73
C -0.35 -0.62 0.12
C -1.42 -1.44 0.82
H 1.51 -2.23 1.62
H 2.76 -0.98 1.70
H 2.27 -1.65 0.14
H 0.50 0.02 1.99
H 0.87 2.87 -2.22
H -1.54 1.17 0.36
H -1.87 1.66 -2.05
H -0.86 0.27 -2.48
H -2.41 0.03 -1.67
H 0.02 -1.17 -0.75
H -2.26 -1.64 0.16
H -1.02 -2.40 1.15
H -1.79 -0.91 1.70

Bond lengths, start to saddle to product (Å; atoms in order): O4–H14 0.96, 1.32, 2.87; C2–H14 2.52, 1.54, 1.10